[1,3] hydrogen shift, calculated (electronic energies, gas phase; closed-shell steps only)

(barrier, reaction energy; eV)
CP(C)OCC(N)S → CP(C)OCC([NH3+])[S-]: 1.34 ± 0.02, 0.77 ± 0.02
C=C(O)OC(=C=S)CC → CCC(=C=S)OC(C)=O: 2.17 ± 0.03, -1.10 ± 0.03
C=CC(C=O)CCl → C=C/C(=C\O)CCl: 3.00 ± 0.02, 0.11 ± 0.02
C=CC(C=O)CC → C=C/C(=C/O)CC: 3.07 ± 0.01, 0.10 ± 0.01
C=C(C)CC(=O)Br → C=C(C)/C=C(\O)Br: 3.35 ± 0.02, 0.73 ± 0.02
CC1CPC(O)=C1F → CC1CP=C([OH2+])[C-]1F: 3.62 ± 0.03, 3.40 ± 0.02